Substituent effects on [R]CC(=O)OC(=O)CC=O, calculated (gas phase, no zero-point energy; products apart; lowest routes found; ±0.5 kcal/mol)

R = 2-furyl: O=CCC(=O)OC(=O)Cc1ccco1 → O=C(O)Cc1ccco1.O=C=CC=O

| R | barrier relative to R = H (kcal/mol) | reaction energy (kcal/mol) |
|---|---|---|
| cyclobutyl | -1 | 18 |
| trimethylsilyl | -1 | 19 |
| H | 0 | 18 |
| 2-furyl | 1 | 17 |
| hydroxymethyl | 3 | 16 |
(R = H: 31 kcal/mol)